Calculated reactions and barriers (gas phase, electronic energies; relative to separate molecules; ±0.9 kcal/mol)

reactant: F[B:3](F)[F:4].O=C1C=C(CCl)[C:2](=[O:1])O1
product: O=C1C=C(CCl)[C:2]([O:1][B:3](F)F)([F:4])O1
bonds: broken B3–F4; formed O1–B3, C2–F4
barrier: 24.8 kcal/mol
reaction energy: 5.8 kcal/mol

reactant: F[B:3](F)[F:4].O=C1OC(=O)[C:2](CCl)=[CH:1]1
product: O=C1OC(=O)[C@@:2](CCl)([B:3](F)F)[C@H:1]1[F:4]
bonds: broken B3–F4; formed C1–F4, C2–B3
barrier: 49.6 kcal/mol
reaction energy: 29.2 kcal/mol

reactant: F[B:3](F)F.O=C1C=C(CCl)[C:1](=O)[O:2]1
product: O=C(/C=C(/CCl)[C:1]#[O+])[O:2][B-:3](F)(F)F
bonds: broken C1–O2; formed O2–B3
barrier: 56.9 kcal/mol
reaction energy: 31.4 kcal/mol